Hydrogen shift, carried by another molecule, calculated barrier and reaction energy (electronic energies, gas phase; relative to the pair in contact; products in contact; ±0.6 kcal/mol)

barrier, reaction energy in kcal/mol
- CSC(=O)CC(=O)O.[Cl-] → CSC(=O)C=C(O)O.[Cl-]: 11.6, -10.9
- CSC(=O)CC(=O)O.[Br-] → CSC(=O)C=C(O)O.[Br-]: 20.3, -7.3
- CSC(=O)CCF.[Br-] → C[SH+]/C([O-])=C\CF.[Br-]: 37.4, +31.0
- CSC(=O)CN.[Br-] → C[SH+]/C([O-])=C/N.[Br-]: 52.0, +39.0